Calculated relative energies of isomers, eV (gas phase, electronic energies; best shapes found; machine-learned potential, ±0.03 eV)

isomer,energy
C=C1[SiH2][N+]([O-])=C(CCl)C1Cl,0.00
C=C(N=O)C(Cl)C(=C)[SiH2]Cl,0.01
C=C1[SiH2][C@](CCl)(N=O)[C@@H]1Cl,1.45
C=C([SiH3])C(Cl)/C(=C\Cl)N=O,1.71

isomer,energy
C=C1CCC(C)(C(=O)F)S1,0.00
C=C=CCC(C)(S)C(=O)F,1.41
C=C=CC[C@]1(C)S[C@]1(O)F,2.19